Lowest calculated barriers found (gas phase, no zero-point energy; reactants and products apart; closed-shell steps only; machine-learned potential)

# C=C1NCCCC1N

| product | barrier (kcal/mol) | reaction energy (kcal/mol) | kind |
|---|---|---|---|
| CC1=NCCCC1N | 61.3 ± 0.6 | -3.8 ± 0.6 | [1,3] hydrogen shift |
| C=C1C=CCCN1.N | 73.8 ± 0.6 | +10.8 ± 0.6 | loss of ammonia |
| C=CCC(N)C(=C)N | 80.6 ± 0.6 | +15.1 ± 0.6 |  |
| C[C@@]12NCC[C@@H]1[C@@H]2N | 90.8 ± 0.6 | +15.5 ± 0.6 |  |

# C/C=C/O.CCO

| product | barrier (kcal/mol) | reaction energy (kcal/mol) | kind |
|---|---|---|---|
| CCOC(C)CO | 60.0 ± 0.3 | -16.1 ± 0.3 | addition |

# C=C(OCC)OCBr

| product | barrier (kcal/mol) | reaction energy (kcal/mol) | kind |
|---|---|---|---|
| C=C.CC(=O)OCBr | 37.4 ± 0.6 | -10.6 ± 0.6 | loss of ethylene |
| CCCC(=O)OCBr | 62.8 ± 0.6 | -36.2 ± 0.6 | [1,3] shift of a group |
| C=C.C=C(O)OCBr | 64.4 ± 0.6 | +16.3 ± 0.6 | loss of ethylene |
| C=C=O.CCOCBr | 67.5 ± 0.6 | +6.9 ± 0.6 | loss of ketene |

# C=CC(=C)OC.O=C/C=C/O

| product | barrier (kcal/mol) | reaction energy (kcal/mol) | kind |
|---|---|---|---|
| C=CC(C)(OC)C(C=O)C=O | 24.2 ± 0.5 | -16.2 ± 0.4 | addition |
| COC1=CC[C@@H](O)[C@H](C=O)C1 | 26.9 ± 0.5 | -36.7 ± 0.4 | [4+2] cycloaddition |
| COC1=CCOC(/C=C/O)C1 | 28.0 ± 0.4 | -18.4 ± 0.5 | [4+2] cycloaddition |
| C=C[C@@]1(OC)COC=C[C@@H]1O | 33.9 ± 0.4 | -14.7 ± 0.5 | [4+2] cycloaddition |
| C=C(OC)[C@@H]1COC=C[C@@H]1O | 34.4 ± 0.5 | -20.5 ± 0.4 | [4+2] cycloaddition |
| C=C=C(CC(O)/C=C/O)OC | 42.0 ± 0.5 | +9.4 ± 0.4 | addition |

# S=C1CCCC1=S

| product | barrier (kcal/mol) | reaction energy (kcal/mol) | kind |
|---|---|---|---|
| S=C1CCC=C1S | 59.2 ± 0.5 | -8.5 ± 0.5 | [1,3] hydrogen shift |
| SC12CCC=C1S2 | 84.2 ± 2.1 | +39.2 ± 0.5 |  |

# BC.CO/C=C\O

| product | barrier (kcal/mol) | reaction energy (kcal/mol) | kind |
|---|---|---|---|
| CBC(O)COC | -0.8 ± 0.5 | -28.8 ± 0.5 | addition |
| CBC(CO)OC | 5.6 ± 0.5 | -25.1 ± 0.5 | addition |